Computed reactions, easiest found (gas phase, no zero-point energy; reactants and products apart; closed-shell steps only)

reaction, reaction energy, barrier (kJ/mol)
C/C=C(/Cl)[C@@H]1PC[C@H]1N>>C/C=C(/Cl)C=P.C=CN  111 ± 3  223 ± 9
BC/C=C\F.OCC1N=C1F>>B/C=C/[C@@H](F)[C@@]1(F)N[C@H]1CO  -158 ± 3  129 ± 3
BC/C=C\F.OCC1N=C1F>>B[C@@H]1CN2[C@H](CO)[C@@]2(F)[C@@H]1F  -198 ± 3  135 ± 3
BC/C=C\F.OCC1N=C1F>>BCCC(F)N1C(F)=C1CO  52 ± 3  192 ± 3
BC/C=C\F.OCC1N=C1F>>BCC[C@@H](F)OC[C@H]1N=C1F  -101 ± 3  217 ± 3
CN[C@@]1(O)C[C@]1(Cl)OC>>C=C(OC)/C(O)=N/C.Cl  -14 ± 3  112 ± 3
CN[C@@]1(O)C[C@]1(Cl)OC>>C/N=C1\CC1(Cl)OC.O  96 ± 3  280 ± 3
CN[C@@]1(O)C[C@]1(Cl)OC>>C/N=C1/CC1(Cl)OC.O  99 ± 3  295 ± 3
C/N=C1/C=NC(=O)C1>>CNC1=C=NC(=O)C1  224 ± 3  299 ± 2
C/N=C1/C=NC(=O)C1>>C/N=C1/C=NC(O)=C1  54 ± 2  307 ± 2
C/N=C1/C=NC(=O)C1>>C=N[C@@]12C=N[C@]1(O)C2  278 ± 2  346 ± 2
C/N=C1/C=NC(=O)C1>>C/N=C(/C=N)C=C=O  70 ± 2  362 ± 3
C/C=C(\CCC)C(O)SS>>C/C=C(/C=O)CCC.S=[SH2]  155 ± 3  135 ± 3
[BH2-](C1CCNC1)[o+]1c2cnc1=C=CC=2>>B(O[C@@H]1C=CC#CN=C1)[C@@H]1CCNC1  -475 ± 4  58 ± 5
CC1CCOCN1C>>[CH]N(C)C(C)CCO  181 ± 2  248 ± 2
CC1CCOCN1C>>C=[N+](C)C(C)CC[O-]  241 ± 3  267 ± 3
CC1CCOCN1C>>C/C=N\C.C=C.C=O  217 ± 3  309 ± 2
CC1CCOCN1C>>C=CCCOCNC  77 ± 2  311 ± 2
CC1CCOCN1C>>C=CC(C)N(C)CO  57 ± 2  346 ± 2
CC1CCOCN1C>>C=NCOCCCC  57 ± 2  376 ± 9
CC1CCOCN1C>>CN1CCCCOC1  22 ± 2  503 ± 3
C=C(NN)C(=C)NO>>C=C(NN)/C(C)=[NH+]/[O-]  -30 ± 2  125 ± 3
C=C(NN)C(=C)NO>>NNC1=C(NO)CC1  36 ± 2  187 ± 2
C=C(NN)C(=C)NO>>C=C([N-]O)/C(C)=[NH+]/N  90 ± 9  187 ± 2
C=C(NN)C(=C)NO>>C=C(NN)/C(C)=N\O  -60 ± 2  218 ± 2
C=C(NN)C(=C)NO>>C=C(NO)/C(C)=N\N  -46 ± 2  233 ± 2
CC(C)C1CCOOO1>>CC(C)C(CC=O)[OH+][O-]  -27 ± 2  173 ± 2
CC(C)C1CCOOO1>>CC(C)[C@@H]1C[C@H](O)OO1  -234 ± 2  240 ± 9
CC(C)C1CCOOO1>>C=CC(OOO)C(C)C  68 ± 2  346 ± 2
C=C(F)OC(=C=O)/C=N\O>>C=C(F)Oc1c[nH]oc1=O  -97 ± 3  140 ± 3
C=C(F)OC(=C=O)/C=N\O>>C=C(F)O/C(C=O)=C/N=O  44 ± 9  158 ± 3
C=C(F)OC(=C=O)/C=N\O>>C=C(F)Oc1cnoc1O  -90 ± 3  173 ± 3
C=C(F)OC(=C=O)/C=N\O>>O=C=C=CN(O)CC(=O)F  -75 ± 3  180 ± 3
C=C(F)OC(=C=O)/C=N\O>>O=C(F)COC#C/C=N\O  22 ± 3  182 ± 3
C=C(F)OC(=C=O)/C=N\O>>C=C(F)OC1C=NOC1=O  -108 ± 3  191 ± 3
CC(C)C1(C)OC1=O>>CC(=O)C(C)C.[C-]#[O+]  -53 ± 1  119 ± 1
CC(C)C1(C)OC1=O>>C=C(C(=O)O)C(C)C  -92 ± 1  168 ± 1
CC1CCOC(F)(F)C1>>CC1C=C(F)OCC1.F  114 ± 3  251 ± 3
CC1CCOC(F)(F)C1>>C=CC(C)CC(O)(F)F  51 ± 3  329 ± 3
CC1CCOC(F)(F)C1>>CC(C=C(F)F)CCO  138 ± 3  380 ± 3
CC1CCOC(F)(F)C1>>CC(CC=O)CC(F)F  68 ± 3  441 ± 9